Computed activation energies (electronic energies, gas phase; closed-shell steps only; machine-learned potential)

CS[C@@:1]1(Br)[O:2][C:3](C)(C)[C@@H:4]1C>>CS/[C:1](Br)=[CH:4]/C.C[C:3](C)=[O:2]
broken C1-O2, C3-C4
barrier 60.9 ± 2.1 kcal/mol

CS[C@@:1]1(Br)OC(C)(C)[C@@H:2]1[CH3:3]>>CS[CH:1](Br)OC(C)(C)[CH:2]=[CH2:3]
broken C1-C2, C3-H4; formed C1-H4
barrier 70.6 ± 0.7 kcal/mol

C[C@H]1C(C)(C)[O:4][C@:3]1(Br)[S:2][CH3:1]>>CC(C(C)(C)[O:4][CH3:1])[C:3](Br)=[S:2]
broken C1-S2, C3-O4; formed C1-O4
barrier 76.4 ± 0.7 kcal/mol

CS[C@:1]1([Br:2])[O:3]C(C)(C)[C@H:4]1C>>CS[C:1]1=[C:4](C)C(C)(C)[OH+:3]1.[Br-:2]
broken C1-Br2, C4-H5; formed O3-H5
barrier 100.2 ± 0.7 kcal/mol

CC(/C=[CH:2]/N)=[C:1](/C)O>>CC1=C[C@H:2](N)[C@@:1]1(C)O
formed C1-C2
barrier 34.8 ± 0.6 kcal/mol

CC(/C=[CH:2]/N)=C(\O)[CH3:1]>>C/C(=C/[CH2:2]N)C(O)=[CH2:1]
broken C1-H3; formed C2-H3
barrier 42.7 ± 0.6 kcal/mol

C/C([OH:1])=[C:2](C)\C=C\N>>CC(=[O:1])[CH:2](C)/C=C/N
broken O1-H3; formed C2-H3
barrier 61.6 ± 0.6 kcal/mol

C[C:3](/C=C/N)=[C:2](\O)[CH3:1]>>C[C@@:3]1(/C=C/N)[CH2:1][C@H:2]1O
broken C1-H4; formed C1-C3, C2-H4
barrier 78.9 ± 2.1 kcal/mol

CC(/C=C/N)=[C:2](/[CH3:1])[OH:3]>>CC(/C=C/N)=[C:2]=[CH2:1].[OH2:3]
broken C1-H4, C2-O3; formed O3-H4
barrier 83.5 ± 0.6 kcal/mol

CC(/C=C/N)=[C:2](/[CH3:1])[OH:3]>>CC(/C=C/N)=[C:2]=[O:3].[CH4:1]
broken C1-C2, O3-H4; formed C1-H4
barrier 92.5 ± 0.6 kcal/mol

CN(C)/[CH:2]=[CH:1]/[C:3]#[N+:4][C:5](C)=O>>CN(C)[C:2]#[CH:1].C[C:5]#[O+].[CH:3]#[N:4]
broken C1-C3, C2-H6, N4-C5; formed C3-H6
barrier 104.0 ± 2.1 kcal/mol

CC[NH:1][NH:2]/C=C(/F)[NH2:3]>>CC[NH2:1].FC(C=[NH:2])=[NH:3]
broken N1-N2, N3-H4; formed N1-H4
barrier 29.2 ± 0.6 kcal/mol

C[CH2:1][NH:2][NH:3]/C=[C:4](\N)F>>C[CH:1]=[NH:2].N[CH:4](F)C=[NH:3]
broken C1-H5, N2-N3; formed C4-H5
barrier 44.5 ± 0.7 kcal/mol

CCNN/C=[C:1](\[NH2:2])[F:3]>>CCNNC=[C:1]=[NH:2].[FH:3]
broken C1-F3, N2-H4; formed F3-H4
barrier 62.0 ± 0.6 kcal/mol